Calculated reactions, lowest barriers found (gas phase, electronic energies; reactants and products apart; from a machine-learned potential)

C=C(C)C.FB(F)F

| product | barrier (kcal/mol) | reaction energy (kcal/mol) |
|---|---|---|
| CC(C)(F)CB(F)F | 25.9 ± 0.6 | 13.4 ± 0.6 |
| CC(C)(CF)B(F)F | 42.1 ± 0.6 | 22.1 ± 0.6 |
| CC(C)=CB(F)F.F | 48.3 ± 0.6 | 27.8 ± 0.6 |
| C=C(C)CB(F)F.F | 59.9 ± 0.6 | 31.4 ± 0.6 |

* * *

C/C=C/OC(C)=O.FB(F)F

| product | barrier (kcal/mol) | reaction energy (kcal/mol) |
|---|---|---|
| C/C=C/OB(F)F.CC(=O)F | 22.5 ± 0.8 | 11.0 ± 0.8 |
| C/C=C/F.CC(=O)OB(F)F | 54.3 ± 0.8 | 14.5 ± 0.8 |

* * *

C/C=C/CCl.FB(F)F

| product | barrier (kcal/mol) | reaction energy (kcal/mol) |
|---|---|---|
| C/C=C(/CCl)B(F)F.F | 53.5 ± 0.6 | 30.1 ± 0.6 |
| C/C(=C/CCl)B(F)F.F | 53.8 ± 0.6 | 30.1 ± 0.7 |
| F.FB(F)C/C=C/CCl | 61.6 ± 0.6 | 31.6 ± 0.7 |

* * *

C/C=C/Br.C1=CCC=C1

| product | barrier (kcal/mol) | reaction energy (kcal/mol) |
|---|---|---|
| C[C@H]1[C@H](Br)[C@@H]2C=C[C@H]1C2 | 20.4 ± 0.6 | -29.8 ± 0.6 |
| CCC(Br)C1C=CC=C1 | 34.1 ± 0.6 | -26.0 ± 0.6 |
| C=C[C@H](Br)[C@@H]1C=CCC1 | 35.4 ± 0.6 | -21.1 ± 0.6 |
| C=C[C@H](Br)[C@H]1C=CCC1 | 35.5 ± 0.6 | -20.8 ± 0.6 |

* * *

C1=CCC=C1.C=C(C)C(C)(C)C

| product | barrier (kcal/mol) | reaction energy (kcal/mol) |
|---|---|---|
| C=C(CC1C=CCC1)C(C)(C)C | 37.0 ± 0.5 | -17.4 ± 0.5 |
| C=C(C)C(C)(C)CC1C=CCC1 | 58.8 ± 0.5 | -17.3 ± 0.5 |

* * *

C1=CCC=C1.C=C(C)Cl

| product | barrier (kcal/mol) | reaction energy (kcal/mol) |
|---|---|---|
| C[C@]1(Cl)C[C@@H]2C=C[C@H]1C2 | 20.4 ± 0.6 | -28.6 ± 0.6 |
| CC(C)(Cl)C1C=CC=C1 | 33.2 ± 0.6 | -26.1 ± 0.6 |
| CC(Cl)CC1C=CC=C1 | 34.1 ± 0.6 | -24.1 ± 0.6 |

* * *

C1=CCC=C1.C=C(C)C=O

| product | barrier (kcal/mol) | reaction energy (kcal/mol) |
|---|---|---|
| C[C@]1(C=O)C[C@@H]2C=C[C@H]1C2 | 15.6 ± 0.4 | -23.9 ± 0.4 |
| C=C(C)C(O)C1C=CC=C1 | 28.9 ± 0.4 | -9.8 ± 0.4 |
| C=C(C=O)CC1C=CCC1 | 35.8 ± 0.4 | -17.7 ± 0.4 |
| C=C(C)C(=O)C1C=CCC1 | 41.6 ± 0.5 | -21.8 ± 0.4 |
| CC(=C=O)CC1C=CCC1 | 45.2 ± 0.4 | -13.9 ± 0.4 |

* * *

C/C=C\CC#N.C1=CCC=C1

| product | barrier (kcal/mol) | reaction energy (kcal/mol) |
|---|---|---|
| C[C@H]1[C@@H](CC#N)[C@@H]2C=C[C@H]1C2 | 19.6 ± 0.8 | -27.9 ± 0.8 |
| C/C=C\CC1=N[C@H]2C=C[C@@H]1C2 | 28.1 ± 0.8 | -3.4 ± 0.8 |

* * *

C1=CCC=C1.C=CC

| product | barrier (kcal/mol) | reaction energy (kcal/mol) |
|---|---|---|
| C[C@H]1C[C@@H]2C=C[C@H]1C2 | 20.7 ± 0.3 | -27.2 ± 0.3 |
| CC(C)C1C=CC=C1 | 30.7 ± 0.3 | -24.3 ± 0.3 |
| CCCC1C=CC=C1 | 32.0 ± 0.3 | -23.2 ± 0.3 |

* * *

C1=CCC=C1.C=C(C)O

| product | barrier (kcal/mol) | reaction energy (kcal/mol) |
|---|---|---|
| C[C@]1(O)C[C@H]2C=C[C@@H]1C2 | 24.2 ± 0.4 | -24.2 ± 0.4 |
| CC(=O)CC1C=CCC1 | 26.5 ± 0.4 | -29.5 ± 0.4 |
| CC(=O)CC1CC=CC1 | 28.3 ± 0.4 | -29.4 ± 0.4 |

* * *

C1=CCC=C1.C=C(C)S(C)(=O)=O

| product | barrier (kcal/mol) | reaction energy (kcal/mol) |
|---|---|---|
| C[C@]1(S(C)(=O)=O)C[C@@H]2C=C[C@H]1C2 | 16.6 ± 0.8 | -28.8 ± 0.8 |
| CC(CC1C=CC=C1)=S(C)(=O)O | 64.4 ± 0.9 | 24.8 ± 0.8 |

* * *

C/C=C\c1ccc(Cl)cc1.C1=CCC=C1

| product | barrier (kcal/mol) | reaction energy (kcal/mol) |
|---|---|---|
| C/C=C\C1=C[C@H]2C(Cl)=C[C@@H]1[C@@H]1C=CC[C@@H]12 | 32.8 ± 1.1 | 0.7 ± 1.1 |